Isomers by computed energy, eV (electronic energies, gas phase; best shapes found; from a machine-learned potential)

| isomer | energy |
|---|---|
| O=C1C=CCO1 | 0.00 |
| O=C1C=COC1 | 0.54 ± 0.01 |
| O=C/C=C\C=O | 1.08 ± 0.01 |
| O=C=CC1CO1 | 2.01 ± 0.01 |
| C#COCC=O | 2.96 ± 0.01 |

---

| isomer | energy |
|---|---|
| O=C1NCSCN1 | 0.00 |
| NC1SCN=C1O | 0.53 ± 0.02 |
| NCSCN=C=O | 0.70 ± 0.02 |

---

| isomer | energy |
|---|---|
| CC#C/C(=C/C)CSC | 0.00 |
| CC#CC1(CSC)CC1 | 0.43 ± 0.03 |
| C=C=C=C(CC)CSC | 0.46 ± 0.03 |

---

| isomer | energy |
|---|---|
| CCC1(C)CN(C)C(=O)N1 | 0.00 |
| C/C=C(\C)CN(C)C(N)=O | 0.72 ± 0.03 |
| C[C@@H]1CN(C)C(=N)O[C@H]1C | 0.96 ± 0.03 |
| C/C=C(\C)CN(C)C(=N)O | 1.43 ± 0.03 |
| C/C=C(\C)C[NH+](C)C(=N)[O-] | 1.83 ± 0.03 |
| C=C1CN(C)[C@@H](N)O[C@@H]1C | 1.83 ± 0.03 |

---

| isomer | energy |
|---|---|
| CC(=C=N)OCC1CC1 | 0.00 |
| CC1(OCC2CC2)C=N1 | 0.37 ± 0.03 |
| C[C-](C=N)/[O+]=C/C1CC1 | 0.90 ± 0.09 |

---

| isomer | energy |
|---|---|
| CC1=CC(=O)C(Br)(CC=O)C1 | 0.00 |
| C[C@@H]1C(=O)C[C@@](C)(Br)C1=C=O | 0.18 ± 0.03 |
| CC#CC(=O)C(C)(Br)CC=O | 1.53 ± 0.03 |
| CC#CC(=O)C(C)(Br)/C=C/O | 1.94 ± 0.03 |